Computed reactions, easiest found (gas phase, no zero-point energy; products apart; closed-shell steps only; from a machine-learned potential)

reaction, barrier, reaction energy (eV)
CC(=O)N[C@@H]1C(=O)NC(=O)[C@H]1S(C)(=O)=O>>CC1(O)NC2C(=O)NC(=O)C2=S(C)(=O)O1  2.21 ± 0.05  2.18 ± 0.05
CC(=O)N[C@@H]1C(=O)NC(=O)[C@H]1S(C)(=O)=O>>C/C(O)=N/[C@@H]1C(=O)NC(=O)[C@H]1S(C)(=O)=O  2.86 ± 0.05  0.52 ± 0.05
CC(=O)N[C@@H]1C(=O)NC(=O)[C@H]1S(C)(=O)=O>>CC(=O)NC1C(=O)NC(O)=C1S(C)(=O)=O  3.39 ± 0.05  0.60 ± 0.05
O=C(O)C[C@@H]1C(=O)NC(=O)[C@@H]1O>>O.O=C1C[C@@H]2C(=O)NC(=O)[C@@H]2O1  2.22 ± 0.04  0.43 ± 0.04
O=C(O)C[C@@H]1C(=O)NC(=O)[C@@H]1O>>O=C(O)C[C@@H]1C(O)=NC(=O)[C@@H]1O  2.42 ± 0.04  0.70 ± 0.04
O=C(O)C[C@@H]1C(=O)NC(=O)[C@@H]1O>>O=C1NC2=C(CC(O)(O)O2)C1O  2.50 ± 0.04  1.82 ± 0.04
O=C(O)C[C@@H]1C(=O)NC(=O)[C@@H]1O>>O=C(O)C[C@@H]1C(=O)N=C(O)[C@@H]1O  2.52 ± 0.04  0.82 ± 0.04
O=C(O)C[C@@H]1C(=O)NC(=O)[C@@H]1O>>O=C1C[C@H]2[C@@H](O)C(=O)N[C@]2(O)O1  2.56 ± 0.04  1.31 ± 0.04
O=C(O)C[C@@H]1C(=O)NC(=O)[C@@H]1O>>NC(=O)C(O)C(=C=O)CC(=O)O  3.26 ± 0.04  1.21 ± 0.04
O=C(O)C[C@@H]1C(=O)NC(=O)[C@@H]1O>>O=C(O)CC1C(=O)NC(O)=C1O  3.81 ± 0.04  1.12 ± 0.04
O=C1NC(=O)[C@@H](C(F)F)[C@H]1[SiH3]>>O=C1N=C(O)[C@@H](C(F)F)[C@H]1[SiH3]  2.46 ± 0.03  0.74 ± 0.03
O=C1NC(=O)[C@@H](C(F)F)[C@H]1[SiH3]>>O=C=NC(=O)C(C[SiH3])C(F)F  4.76 ± 0.03  0.80 ± 0.03
O=C1NC(=O)[C@@H](C(F)F)[C@H]1[SiH3]>>O=C=NC(=O)C([SiH3])CC(F)F  4.86 ± 0.03  0.71 ± 0.03
COC(=O)[C@@H]1C(=O)NC(=O)[C@@H]1N(C)C>>COC(=O)[C@@H]1C(O)=NC(=O)[C@@H]1N(C)C  2.34 ± 0.04  0.69 ± 0.04
COC(=O)[C@@H]1C(=O)NC(=O)[C@@H]1N(C)C>>COC(=O)C(=C=O)C(C(N)=O)N(C)C  3.52 ± 0.04  0.97 ± 0.04
O=C1NC(=O)[C@@H]([N+](=O)[O-])[C@@H]1O>>O=C1C=C(O)C(=O)N1.O=NO  2.10 ± 0.03  0.16 ± 0.03
O=C1NC(=O)[C@@H]([N+](=O)[O-])[C@@H]1O>>O=C=NC(=O)C(O)/C=[N+](/[O-])O  2.52 ± 0.03  1.15 ± 0.03
O=C1NC(=O)[C@@H]([N+](=O)[O-])[C@@H]1O>>O=NO[C@@H]1C(=O)NC(=O)[C@H]1O  2.93 ± 0.03  -0.04 ± 0.03
O=C1NC(=O)[C@@H](C(F)(F)F)[C@@H]1[SiH3]>>O=C1N=C(O)[C@@H]([SiH3])[C@@H]1C(F)(F)F  2.34 ± 0.04  0.68 ± 0.04
O=C1NC(=O)[C@@H](C(F)(F)F)[C@@H]1[SiH3]>>O=C1N=C(O)[C@@H](C(F)(F)F)[C@@H]1[SiH3]  2.40 ± 0.04  0.70 ± 0.04
O=C1NC(=O)[C@@H](C(F)(F)F)[C@@H]1[SiH3]>>O=C1NC(O)=C([SiH3])C1C(F)(F)F  3.12 ± 0.04  0.75 ± 0.04
O=C1NC(=O)[C@@H](C(F)(F)F)[C@@H]1[SiH3]>>F.O=C1NC(=O)C([SiH3])C1=C(F)F  3.16 ± 0.04  1.18 ± 0.04
O=C1NC(=O)[C@@H](C(F)(F)F)[C@@H]1[SiH3]>>O=C1NC(O)=C(C(F)(F)F)C1[SiH3]  3.25 ± 0.04  0.79 ± 0.04
O=C1NC(=O)[C@@H](C(F)(F)F)[C@@H]1[SiH3]>>O=CNC(=O)C(C=[SiH2])C(F)(F)F  3.61 ± 0.04  2.16 ± 0.04
O=C1NC(=O)[C@@H](C(F)(F)F)[C@@H]1[SiH3]>>NC(=O)C(C([SiH3])=C=O)C(F)(F)F  3.68 ± 0.04  1.02 ± 0.04
O=C1NC(=O)[C@@H](C(F)(F)F)[C@@H]1[SiH3]>>NC(=O)C([SiH3])C(=C=O)C(F)(F)F  3.78 ± 0.04  1.44 ± 0.04
C=C(C)[C@@H]1C(=O)NC(=O)[C@@H]1CO>>C=C(C)C1C=C(O)NC1=O.C=O  2.05 ± 0.04  1.91 ± 0.04
C=C(C)[C@@H]1C(=O)NC(=O)[C@@H]1CO>>CC1(C)OC[C@H]2C(=O)NC(=O)[C@H]21  2.43 ± 0.04  -0.65 ± 0.04
C=C(C)[C@@H]1C(=O)NC(=O)[C@@H]1CO>>C=C1C[C@]2(O)NC(=O)[C@H](CO)[C@H]12  3.33 ± 0.04  1.13 ± 0.04
C=C(C)[C@@H]1C(=O)NC(=O)[C@@H]1CO>>C=C(C)C1CC(=O)NC1=O.C=O  4.15 ± 0.04  0.87 ± 0.04
C#C[C@@H]1C(=O)NC(=O)[C@@H]1CC#N>>C#C[C@@H]1C(O)=NC(=O)[C@@H]1CC#N  2.50 ± 0.04  0.67 ± 0.04
C#C[C@@H]1C(=O)NC(=O)[C@@H]1CC#N>>N#CC/C=C1/NC(=O)C=C=CO1  3.30 ± 0.04  2.01 ± 0.04
C#C[C@@H]1C(=O)NC(=O)[C@@H]1CC#N>>C#CC1=C([O-])NC(=O)C1CC#[NH+]  3.52 ± 0.09  3.05 ± 0.09
C#C[C@@H]1C(=O)NC(=O)[C@@H]1CC#N>>C=C=CC(CC#N)C(=O)N=C=O  3.55 ± 0.04  0.67 ± 0.04
C#C[C@@H]1C(=O)NC(=O)[C@@H]1CC#N>>N#CCC1C(=O)Nc2occc21  3.63 ± 0.04  -0.21 ± 0.04
C#C[C@@H]1C(=O)NC(=O)[C@@H]1CC#N>>C#CCC(CC#N)C(=O)N=C=O  4.70 ± 0.04  0.69 ± 0.04
C#C[C@@H]1C(=O)NC(=O)[C@@H]1CC#N>>C#CC(CCC#N)C(=O)N=C=O  4.78 ± 0.04  0.78 ± 0.04